Calculated start, saddle point and product (electronic energies, gas phase; machine-learned potential, ±0.5 kcal/mol)

CC1(CNS)OO1 → C=[NH+][S-].CC(=O)O (loss of acetic acid)

Reactant (Å):
C -0.5 1.8 -0.7
C 0.1 0.4 -0.5
C 0.2 -0.1 0.9
N 0.7 -1.5 1.0
S -0.4 -2.8 0.8
O 1.2 0.1 -1.3
O -0.2 -0.5 -1.5
H -0.4 2.1 -1.7
H 0.0 2.5 -0.1
H -1.5 1.7 -0.4
H -0.8 -0.1 1.4
H 0.8 0.5 1.5
H 1.5 -1.6 0.5
H -0.8 -2.6 -0.5

Transition state (Å), 23.4 kcal/mol above it:
C -0.9 1.4 -0.6
C 0.2 0.4 -0.5
C 0.6 -0.0 0.9
N 0.7 -1.5 1.1
S -0.7 -2.3 0.6
O 1.3 0.6 -1.4
O 0.0 -0.8 -1.4
H -1.0 1.6 -1.7
H -0.6 2.3 -0.1
H -1.8 1.0 -0.2
H -0.2 0.3 1.6
H 1.5 0.4 1.2
H 1.5 -1.8 0.7
H -0.6 -1.7 -0.7

Product (Å), at -68.0 kcal/mol:
C -1.2 1.2 -1.8
C 0.3 0.8 -1.7
C 1.1 -1.1 2.7
N 0.5 -1.0 1.6
S -1.1 -1.4 1.3
O 1.2 1.5 -2.1
O 0.5 -0.4 -1.2
H -1.7 0.5 -2.5
H -1.3 2.2 -2.2
H -1.7 1.1 -0.8
H 0.6 -1.4 3.6
H 2.2 -0.8 2.8
H 1.0 -0.7 0.8
H -0.3 -0.8 -0.8

Bond lengths, start to saddle to product (Å; atoms in order): C2-C3 1.51, 1.55, 4.93; S5-H14 1.35, 1.50, 2.28; O6-O7 1.51, 1.83, 2.21; O7-H14 2.42, 1.32, 0.98